[1,3] hydrogen shift, calculated barrier (electronic energies, gas phase; closed-shell steps only)

(barrier; kJ/mol)
CC1=NCC(C)(C)OC1 → C=C1COC(C)(C)CN1: 278 ± 3
C=CCCC(=S)C#N → C=CC/C=C(/S)C#N: 248 ± 2
C/N=C1\CC(=O)C[SiH2]1 → CNC1=[SiH]CC(=O)C1: 242 ± 2
O=C(F)C(=S)C(=O)CO → O=C(F)C(=S)/C(O)=C\O: 283 ± 3
CC(=O)C(Cl)N(C)C=N → C/C(O)=C(/Cl)N(C)C=N: 298 ± 3
O=C(CO)C(O)CF → O/C=C(/O)C(O)CF: 309 ± 2
CC=C=C1NCCS1 → C/C=C/C1=NCCS1: 187 ± 2
CC(S)(N=O)OCO → CC([S-])([NH+]=O)OCO: 100 ± 2
C=C(C)C(C)(O)OC(C)=O → C=C(O)OC(C)(O)C(=C)C: 323 ± 2
CCC(=N)C(C)O → C/C=C(/N)C(C)O: 306 ± 2
O=C(CO)C(O)[SiH3] → O/C=C(/O)C(O)[SiH3]: 304 ± 2
CC(N)C(=O)C(C)(C)Cl → C/C(N)=C(\O)C(C)(C)Cl: 307 ± 3
FC1OCC(=S)O1 → FC1OC=C(S)O1: 283 ± 2
C#C/C=N/C(F)[SiH3] → C#C/C=[NH+]/C(F)[SiH2-]: 248 ± 2
CCN(C)C1(S)NS1 → CC[NH+](C)C1(S)[N-]S1: 205 ± 3
C[BH2-]N(C#[S+])CNC(C)=O → CBN(C=S)CNC(C)=O: 55 ± 3
COC(=O)C(O)C(=O)CO → COC(=O)C(O)/C(O)=C\O: 301 ± 2
N=C(O)CSS → N/C(O)=C/SS: 359 ± 2
COCP(C)N=C(O)O → COCP(C)NC(=O)O: 140 ± 3
O=C(CO)C(O)O → OCC(O)=C(O)O: 341 ± 1
NC1=CCOB(C=O)O1 → N=C1CCOB(C=O)O1: 252 ± 3
C=C1C(=O)CS[Si]1(N)N(C)N → C=C1C(O)=CS[Si]1(N)N(C)N: 288 ± 3
CC(=O)NC(O)C(=O)CO → C/C([O-])=N/C([OH2+])C(=O)CO: 228 ± 3
NC(=O)C(O)C(=O)CO → N/C(O)=C(\O)C(=O)CO: 258 ± 3
COCOC(=O)CC(=O)F → COCO/C(O)=C/C(=O)F: 278 ± 3